Easiest reactions found, calculated (gas phase, no zero-point energy; reactants and products apart)

**CO[C@@](C)(Cl)C(=O)[C@@H]([SiH3])P**
- COC(C)(Cl)/C(=C/P)O[SiH3]: activation energy 34.5 ± 0.7 kcal/mol, ΔE -8.3 ± 0.7 kcal/mol
- C=C(OC)C(=O)C([SiH3])P.Cl: activation energy 40.2 ± 0.7 kcal/mol, ΔE 18.7 ± 0.7 kcal/mol
- CO[C@@](C)(Cl)[C@@]1(O)P[C@@H]1[SiH3]: activation energy 55.5 ± 0.7 kcal/mol, ΔE 7.8 ± 0.7 kcal/mol
- COC(C)(Cl)C(=O)C=P.[SiH4]: activation energy 61.9 ± 0.7 kcal/mol, ΔE 33.8 ± 0.7 kcal/mol
- COC(C)(Cl)/C(O)=C(/[SiH3])P: activation energy 66.2 ± 0.7 kcal/mol, ΔE 10.1 ± 0.7 kcal/mol
- COC(C)(Cl)C=O.[SiH3]C=P: activation energy 70.2 ± 0.7 kcal/mol, ΔE 29.9 ± 0.7 kcal/mol
- CC(=O)C(=O)C([SiH3])P.CCl: activation energy 75.3 ± 0.8 kcal/mol, ΔE 4.7 ± 0.7 kcal/mol


**C/C=N/[C@@H](N=C=O)[C@@H]1[BH2-][NH2+]1**
- C/C=N/[C@@H](N=C=O)[C@@H]1BN1.[H][H]: activation energy 50.3 ± 0.8 kcal/mol, ΔE 30.8 ± 0.7 kcal/mol


**CC1NC(N)=C(Cl)N1**
- C/C=[NH+]/[C-](Cl)C(=N)N: activation energy 34.2 ± 0.6 kcal/mol, ΔE 16.6 ± 0.6 kcal/mol
- C/C=[NH+]\[C-](Cl)C(=N)N: activation energy 34.8 ± 0.6 kcal/mol, ΔE 19.3 ± 0.6 kcal/mol
- CC1[N-]C(Cl)=C(N)[NH2+]1: activation energy 61.0 ± 0.6 kcal/mol, ΔE 30.8 ± 0.6 kcal/mol
- CC1NC(Cl)=C([NH-])[NH2+]1: activation energy 63.4 ± 0.6 kcal/mol, ΔE 42.1 ± 0.6 kcal/mol
- CC1N=C(N)C(Cl)=N1.[H][H]: activation energy 66.7 ± 0.6 kcal/mol, ΔE 6.4 ± 0.6 kcal/mol
- CC1N=CC(=N)N1.Cl: activation energy 72.5 ± 0.6 kcal/mol, ΔE -4.1 ± 0.6 kcal/mol
- C/C=N/C(N)C(=N)Cl: activation energy 74.6 ± 0.6 kcal/mol, ΔE 2.1 ± 0.6 kcal/mol


**C/C=N/C(=O)Br.O[C@@]12C[C@@H]1[C@@H]2Cl**
- C[C@@H](/N=C(\O)Br)O[C@@]12C[C@@H]1[C@@H]2Cl: activation energy 8.5 ± 0.9 kcal/mol, ΔE -9.8 ± 0.9 kcal/mol
- Br.C/C=N/C(=O)O[C@@]12C[C@@H]1[C@@H]2Cl: activation energy 10.9 ± 0.9 kcal/mol, ΔE -10.6 ± 0.9 kcal/mol
- C[C@@H](Br)NC(=O)O[C@@]12C[C@@H]1[C@@H]2Cl: activation energy 28.7 ± 0.8 kcal/mol, ΔE -36.6 ± 0.8 kcal/mol


**O=C(Cl)C(=S)C1CO1**
- O=C(Cl)C1=COCS1: activation energy 43.7 ± 0.6 kcal/mol, ΔE -26.4 ± 0.6 kcal/mol
- O=C(Cl)C1=[S+]C1C[O-]: activation energy 58.1 ± 2.1 kcal/mol, ΔE 53.5 ± 2.1 kcal/mol
- O=C(Cl)OCC=C=S: activation energy 60.5 ± 2.1 kcal/mol, ΔE -17.7 ± 0.6 kcal/mol
- O=C1OC(CCl)C1=S: activation energy 70.3 ± 0.6 kcal/mol, ΔE -17.5 ± 0.6 kcal/mol


**ClC1=CCCOC1**
- C=CC(=C)Cl.C=O: activation energy 54.6 ± 0.6 kcal/mol, ΔE 29.5 ± 0.5 kcal/mol
- C=C(Cl)CCC=O: activation energy 73.3 ± 0.5 kcal/mol, ΔE 0.1 ± 0.5 kcal/mol
- C=C/C=C(/Cl)CO: activation energy 75.6 ± 0.5 kcal/mol, ΔE 9.9 ± 0.5 kcal/mol
- CC1C=C(Cl)CO1: activation energy 92.3 ± 0.5 kcal/mol, ΔE 1.6 ± 0.5 kcal/mol
- C1#CCOCC1.Cl: activation energy 96.1 ± 0.5 kcal/mol, ΔE 68.9 ± 0.5 kcal/mol
- C1=CCCOC=1.Cl: activation energy 98.2 ± 0.6 kcal/mol, ΔE 56.7 ± 0.5 kcal/mol
- Cl/C=C1/CCOC1: activation energy 100.1 ± 0.5 kcal/mol, ΔE 4.1 ± 0.5 kcal/mol


**C=C1COC1=O.NCCSCN**
- C=C(CO)C(=O)NCSCCN: activation energy 31.2 ± 0.8 kcal/mol, ΔE -30.3 ± 0.9 kcal/mol
- NCSCCNCC1COC1=O: activation energy 36.7 ± 0.8 kcal/mol, ΔE -21.8 ± 0.8 kcal/mol
- CC1(NCCSCN)COC1=O: activation energy 53.6 ± 0.8 kcal/mol, ΔE -25.3 ± 0.8 kcal/mol
- NCCSC(N)CC1=C(O)OC1: activation energy 75.5 ± 0.8 kcal/mol, ΔE -2.3 ± 0.8 kcal/mol


**C/C=N/N=C(\C)OC**
- C/C=N/N(C)C(C)=O: activation energy 54.4 ± 0.6 kcal/mol, ΔE -15.6 ± 0.6 kcal/mol
- C=CN/N=C(\C)OC: activation energy 68.9 ± 0.6 kcal/mol, ΔE 11.7 ± 0.6 kcal/mol